Calculated start, saddle point and product (gas phase, no zero-point energy; from a machine-learned potential, ±2 kJ/mol)

C=CC1(F)OCOCC1=O → C=C=C1OCOCC1=O.F (loss of hydrogen fluoride)

17
reactant, positions in Å
C 0.15 -2.66 -0.62
C 0.67 -1.49 -0.97
C 0.51 -0.25 -0.16
F 1.78 0.26 0.15
O -0.16 -0.52 1.02
C -0.48 0.64 1.77
O -1.36 1.47 1.08
C -0.73 2.01 -0.08
C -0.15 0.91 -0.94
O -0.15 0.94 -2.14
H 0.30 -3.53 -1.24
H -0.43 -2.77 0.28
H 1.25 -1.36 -1.88
H -0.99 0.29 2.66
H 0.44 1.17 2.02
H -1.47 2.56 -0.64
H 0.09 2.68 0.21

17
transition state, 261 kJ/mol above the reactant
C 0.13 -2.73 -1.29
C 0.40 -1.55 -0.76
C -0.22 -0.52 -0.03
F 1.81 0.41 -0.25
O -0.29 -0.57 1.26
C -0.21 0.72 1.95
O -1.05 1.64 1.39
C -0.62 2.01 0.08
C -0.59 0.77 -0.77
O -0.86 0.73 -1.94
H 0.90 -3.29 -1.80
H -0.86 -3.16 -1.24
H 1.42 -0.80 -0.71
H -0.54 0.51 2.96
H 0.84 1.00 1.87
H -1.35 2.71 -0.32
H 0.38 2.45 0.10

17
product, +105 kJ/mol relative to the reactant
C -0.05 -2.76 -1.39
C -0.17 -1.67 -0.69
C -0.38 -0.55 -0.02
F 2.54 0.13 -0.12
O -0.41 -0.55 1.36
C -0.15 0.73 1.92
O -1.04 1.68 1.46
C -0.78 1.98 0.10
C -0.63 0.73 -0.75
O -0.66 0.79 -1.96
H 0.92 -3.10 -1.74
H -0.92 -3.35 -1.65
H 1.88 -0.46 -0.37
H -0.30 0.61 2.99
H 0.88 1.01 1.69
H -1.61 2.57 -0.29
H 0.14 2.55 -0.01

Bond lengths, start to saddle to product (Å; atoms in order): C2-H13 1.08, 1.26, 2.40; C3-F4 1.40, 2.25, 3.00; F4-H13 2.65, 1.35, 0.92


C=CNCS → C/C=[NH+]\C[S-] ([1,5] hydrogen shift)

12
reactant, positions in Å
C -1.39 0.74 -0.55
C -1.10 -0.51 -0.17
N 0.16 -1.08 -0.07
C 1.32 -0.24 -0.10
S 1.61 0.78 1.41
H -2.43 1.03 -0.65
H -0.64 1.47 -0.80
H -1.90 -1.20 0.06
H 0.22 -1.84 0.58
H 2.21 -0.85 -0.19
H 1.27 0.42 -0.96
H 0.45 1.45 1.33

12
transition state, 111 kJ/mol above the reactant
C -1.16 0.91 -0.15
C -1.03 -0.50 -0.09
N 0.17 -1.04 -0.14
C 1.40 -0.22 -0.08
S 1.38 0.91 1.32
H -2.17 1.29 -0.03
H -0.60 1.41 -0.94
H -1.85 -1.15 0.19
H 0.25 -2.01 0.10
H 2.23 -0.92 -0.00
H 1.48 0.31 -1.03
H -0.31 1.18 0.76

12
product, +90 kJ/mol relative to the reactant
C -1.22 0.81 -0.62
C -0.93 -0.50 0.00
N 0.26 -0.90 0.27
C 1.50 -0.10 0.20
S 1.86 0.23 1.91
H -2.29 0.96 -0.70
H -0.78 0.89 -1.62
H -1.74 -1.15 0.33
H 0.38 -1.73 0.84
H 2.25 -0.73 -0.29
H 1.30 0.77 -0.41
H -0.79 1.60 -0.00

Bond lengths, start to saddle to product (Å; atoms in order): S5-H12 1.34, 1.81, 3.55; C1-H12 2.74, 1.28, 1.09